Computed reactions and their energies (electronic energies, gas phase; reactants and products apart; closed-shell steps only; machine-learned potential)

{"reactant": "S=C1C=CN=C1S", "reactions_kcal_mol": [{"product": "S=C1C=CNC1=S", "reaction_energy": -12.5, "error": 0.5, "type": "[1,3] hydrogen shift"}, {"product": "SC1=C=CN=C1S", "reaction_energy": 64.2, "error": 2.1, "type": "[1,3] hydrogen shift"}]}

* * *

{"reactant": "C=C(Cl)C(F)Br.S=C1NCS1", "reactions_kcal_mol": [{"product": "F[C@@H](Br)[C@H](Cl)CSC1=NCS1", "reaction_energy": -13.7, "error": 0.8, "type": "addition"}, {"product": "C[C@@](Cl)(SC1=NCS1)[C@H](F)Br", "reaction_energy": -9.2, "error": 0.8, "type": "addition"}, {"product": "C/C(Cl)=C(\\F)Br.SC1=NCS1", "reaction_energy": 13.2, "error": 0.8}, {"product": "C[C@@](Cl)([C@H](F)Br)N1CSC1=S", "reaction_energy": -24.7, "error": 0.8, "type": "addition"}, {"product": "F[C@@H](Br)[C@]1(Cl)CC(=S)NCS1", "reaction_energy": -34.8, "error": 0.8}]}

* * *

{"reactant": "C/C=C/[C@@](C)(CC)[C@@H](C)N", "reactions_kcal_mol": [{"product": "C=CC(C)(/C=C/C)CC.N", "reaction_energy": 16.1, "error": 0.7, "type": "loss of ammonia"}, {"product": "C/C=C/C(C)CC.CC=N", "reaction_energy": 17.4, "error": 0.7}]}

* * *

{"reactant": "C/C=C(\\C)C#CCS", "reactions_kcal_mol": [{"product": "CCC(C)=C=C1CS1", "reaction_energy": 5.3, "error": 0.6}, {"product": "C=C=C(S)/C(C)=C/C", "reaction_energy": -1.2, "error": 0.6, "type": "[1,3] shift of a group"}, {"product": "C/C=C(C)/C=C1\\CS1", "reaction_energy": -9.5, "error": 0.6}, {"product": "CCC(C)=C=C=CS", "reaction_energy": 6.5, "error": 0.6, "type": "[1,5] hydrogen shift"}]}